Isomers by computed energy, kJ/mol (electronic energies, gas phase; best shapes found; machine-learned potential)

isomer,energy
C=N[C@](O)(Br)[C@H](N)Cl,0
CNNC(Cl)C(=O)Br,65 ± 2
CN1N[C@H](Cl)[C@@]1(O)Br,129 ± 2

isomer,energy
C[C@H]1C(=S)[C@@H]1[C@H](C)[SiH2]Br,0
C[SiH2]C(Br)/C=C(/C)C=S,24 ± 3
C[SiH2][C@H](Br)/C=C1\S[C@@H]1C,54 ± 3
C/C=C1\S[C@@H]1[C@@H](Br)[SiH2]C,57 ± 3
C[SiH2][C@H](Br)[C@H]1C(=S)[C@@H]1C,106 ± 3

isomer,energy
O=C(O)CCOP(=O)(O)OP(=O)(O)O,0
O=C(O)CCOP(=O)([O-])O[P+](O)(O)O,45 ± 4
O=C(O)CC[OH+]P(=O)([O-])OP(=O)(O)O,105 ± 4

isomer,energy
O=C=C(Cl)C1C=N1,0
[C-]#[N+]COC#CCl,105 ± 2
ClC#COC1C=N1,167 ± 2